Isomers by computed energy, kJ/mol (gas phase, no zero-point energy; best shapes found; machine-learned potential, ±1.8 kJ/mol)

N#CCC(Cl)Br  0
N#CC(Br)CCl  5
CC(Cl)(Br)C#N  20